Lowest calculated barriers found (gas phase, no zero-point energy; relative to separate molecules; from a machine-learned potential, ±0.8 kcal/mol)

# C[C@@]12B[C@@H]1N2.C[Si]1(S)CCC1

| product | barrier (kcal/mol) | reaction energy (kcal/mol) |
|---|---|---|
| CC1=[BH-]C2CCC[Si](C)(S)[NH+]12 | 22 | -52 |
| CCC[Si](C)([S-])[NH+]1C2BC21C | 41 | -31 |

# C=C(O)C=C=O.NC(F)(Cl)CF

| product | barrier (kcal/mol) | reaction energy (kcal/mol) |
|---|---|---|
| C/C(O)=C\C(=O)NC(F)(Cl)CF | 24 | -34 |
| C=C(O)/C=C(\O)NC(F)(Cl)CF | 30 | -15 |
| C/C(O)=C\C(=O)[C@@H](F)[C@@](N)(F)Cl | 51 | -28 |